Easiest reactions found, calculated (gas phase, electronic energies; products apart)

C=C(CC)OC(C)(CO)N=O

| product | barrier (kJ/mol) | reaction energy (kJ/mol) |
|---|---|---|
| CCC(=O)CO/N=C(\C)CO | 127 ± 3 | -107 ± 3 |
| CC[C@]1(C)OC[C@@](C)(N=O)O1 | 206 ± 3 | -86 ± 3 |

---

CCC(=O)C1=CCC(F)O1

| product | barrier (kJ/mol) | reaction energy (kJ/mol) |
|---|---|---|
| CCC(=O)c1ccco1.F | 218 ± 3 | 3 ± 3 |
| CCC(=O)C(=O)/C=C\CF | 322 ± 3 | 43 ± 3 |
| CC/C(O)=C1\C=CC(F)O1 | 353 ± 3 | 30 ± 3 |
| CC/C([O-])=C1/C=CC(F)[OH+]1 | 355 ± 3 | 276 ± 3 |
| CCC(=O)C(=O)C/C=C\F | 364 ± 3 | 44 ± 3 |

---

C=C(O)OCCCOC

| product | barrier (kJ/mol) | reaction energy (kJ/mol) |
|---|---|---|
| C=CCOC.CC(=O)O | 172 ± 2 | -38 ± 2 |
| C=C=O.COCCCO | 189 ± 2 | 62 ± 2 |
| COCCCOC(C)=O | 202 ± 2 | -109 ± 2 |
| C#CO.COCCCO | 377 ± 2 | 203 ± 2 |

---

C#CC(CO)N(C)C

| product | barrier (kJ/mol) | reaction energy (kJ/mol) |
|---|---|---|
| C=C=CN(C)C.C=O | 184 ± 2 | 69 ± 2 |
| C=C=CCO.C=NC | 185 ± 2 | 59 ± 2 |
| CN(C)C1C/C1=C\O | 313 ± 2 | -3 ± 2 |
| C=C1OCC1N(C)C | 326 ± 3 | -35 ± 2 |
| CN(C)C1C=COC1 | 343 ± 3 | -105 ± 2 |
| C#CCC(O)N(C)C | 353 ± 2 | -25 ± 2 |
| C#CCN(C)C.C=O | 359 ± 2 | 83 ± 2 |

---

CC#C[C@H]1N[C@@H](O)O1

| product | barrier (kJ/mol) | reaction energy (kJ/mol) |
|---|---|---|
| CC#CC=O.N=CO | 165 ± 2 | -10 ± 2 |
| CC#CC(O)NC=O | 178 ± 2 | -110 ± 2 |

---

CCC(Cl)/C=C/S

| product | barrier (kJ/mol) | reaction energy (kJ/mol) |
|---|---|---|
| CC/C=C/C=S.Cl | 187 ± 2 | 54 ± 2 |
| CCC(Cl)CC=S | 243 ± 2 | -3 ± 2 |
| C=C.SC/C=C/Cl | 271 ± 2 | 125 ± 2 |
| C#CC(Cl)CC.S | 386 ± 2 | 152 ± 2 |